Substituent effects on [R]C(Br)C[O-] (loss of bromide), calculated (gas phase, electronic energies; products in contact; lowest routes found; machine-learned potential)

R = bromo: [O-]CC(Br)Br → O=CCBr.[Br-]

| R | barrier (kcal/mol) | reaction energy (kcal/mol) |
|---|---|---|
| dihydroxyboryl | 7.9 ± 0.5 | -61.2 ± 0.6 |
| mercapto | 12.8 ± 0.4 | -54.8 ± 0.4 |
| 4-(trifluoromethyl)phenyl | 13.6 ± 1.0 | -47.3 ± 1.1 |
| H | 14.2 ± 0.3 | -49.9 ± 0.3 |
| vinyl | 14.6 ± 0.4 | -48.7 ± 0.5 |
| chloromethyl | 16.0 ± 0.5 | -47.8 ± 0.5 |
| cyano | 16.2 ± 0.4 | -46.7 ± 0.5 |
| 2-thienyl | 16.2 ± 0.6 | -48.5 ± 0.7 |
| 4-pyridyl | 17.1 ± 0.7 | -47.5 ± 0.8 |
| ethyl | 17.8 ± 0.5 | -47.9 ± 0.5 |
| fluoro | 17.8 ± 0.4 | -46.2 ± 0.4 |
| chloro | 18.1 ± 0.4 | -49.1 ± 0.5 |
| allyl | 18.1 ± 0.5 | -47.2 ± 0.6 |
| dimethylphosphino | 18.1 ± 0.5 | -48.5 ± 0.6 |
| isopropyl | 18.3 ± 0.5 | -48.9 ± 0.5 |
| bromo | 18.7 ± 0.3 | -49.0 ± 0.4 |
| cyclopropyl | 18.9 ± 0.5 | -48.8 ± 0.6 |
| benzyl | 20.8 ± 0.8 | -46.6 ± 0.9 |
| difluoromethyl | 21.3 ± 0.5 | -48.5 ± 0.6 |
| acetamido | 22.6 ± 0.6 | -47.2 ± 0.7 |
| cyanomethyl | 23.4 ± 0.5 | -44.7 ± 0.6 |